Calculated reactions, lowest barriers found (electronic energies, gas phase; products apart)

Reactant: CC(S)N=O
Product: CC([S-])[NH+]=O
Reaction energy: 14 ± 1 kcal/mol
Barrier: 25 ± 1 kcal/mol

Reactant: CC(S)N=O
Product: CC1SN1O
Reaction energy: 4 ± 1 kcal/mol
Barrier: 40 ± 2 kcal/mol

Reactant: CC(S)N=O
Product: C/C=[N+](/[O-])S
Reaction energy: 8 ± 1 kcal/mol
Barrier: 45 ± 1 kcal/mol

Reactant: CC(S)N=O
Product: C=CS.N=O
Reaction energy: 29 ± 1 kcal/mol
Barrier: 51 ± 1 kcal/mol

Reactant: CC(S)N=O
Product: CCSN=O
Reaction energy: -5 ± 1 kcal/mol
Barrier: 60 ± 1 kcal/mol

Reactant: CC(S)N=O
Product: C/C(S)=N/O
Reaction energy: -22 ± 1 kcal/mol
Barrier: 63 ± 1 kcal/mol